Calculated reactions, lowest barriers found (gas phase, no zero-point energy; reactants and products apart; closed-shell steps only; machine-learned potential)

From C=NB1[C@@H]2[C@@H](C)[C@@]12CF
- C=NB1CC(C)/C1=C/F: Ea = 24.4 ± 0.7 kcal/mol, ΔE -66.3 ± 0.6 kcal/mol

---

From N#COC(=O)S.O=NNCCO
- N#CO.O=C=S.O=NNCCO: Ea = 19.3 ± 0.9 kcal/mol, ΔE -11.4 ± 0.8 kcal/mol

---

From C[BH2-][O+](C)COCC
- CBOC.CCOC: Ea = 45.6 ± 0.6 kcal/mol, ΔE -32.7 ± 0.6 kcal/mol
- C.CBOCOCC: Ea = 63.8 ± 0.6 kcal/mol, ΔE -43.4 ± 0.6 kcal/mol  (loss of methane)
- C=[O+][BH2-]C.CCOC: Ea = 65.0 ± 0.6 kcal/mol, ΔE +17.6 ± 0.6 kcal/mol
- C=O.C[BH2-][O+](C)CC: Ea = 76.7 ± 0.6 kcal/mol, ΔE +13.4 ± 0.6 kcal/mol  (loss of formaldehyde)
- C.C=[O+][BH2-]C.CC=O: Ea = 78.1 ± 0.6 kcal/mol, ΔE +15.9 ± 0.6 kcal/mol

---

From CC1(N)CN1C=C1CC1
- C=C(N)C/N=C\C1CC1: Ea = 25.0 ± 0.6 kcal/mol, ΔE -26.0 ± 0.6 kcal/mol
- CC(=N)C/N=C/C1CC1: Ea = 32.2 ± 0.7 kcal/mol, ΔE -31.9 ± 0.6 kcal/mol
- C/C(N)=C\N=C/C1CC1: Ea = 48.1 ± 2.1 kcal/mol, ΔE -30.3 ± 0.6 kcal/mol
- CC1(N)CC2(C=N1)CC2: Ea = 49.3 ± 2.1 kcal/mol, ΔE -47.7 ± 0.6 kcal/mol  ([1,3] shift of a group)
- CC(=N)CNC=C1CC1: Ea = 54.7 ± 0.6 kcal/mol, ΔE -15.1 ± 0.6 kcal/mol

---

From CNOC(C)(N)NC
- CNC(C)=N.CNO: Ea = 41.0 ± 0.6 kcal/mol, ΔE +9.6 ± 0.6 kcal/mol
- C/N=C(\C)N.CNO: Ea = 43.7 ± 0.6 kcal/mol, ΔE +11.9 ± 0.6 kcal/mol
- C=N.CNC(C)(N)O: Ea = 63.7 ± 0.6 kcal/mol, ΔE -17.5 ± 0.6 kcal/mol
- C=N.CC(N)=O.CN: Ea = 72.2 ± 0.6 kcal/mol, ΔE -18.3 ± 0.6 kcal/mol
- C=C(NC)ONC.N: Ea = 78.3 ± 0.6 kcal/mol, ΔE +20.7 ± 0.6 kcal/mol  (loss of ammonia)

---

From C=CCC(=C=NC)OC
- C=CCC1=[C-][NH+](C)CO1: Ea = 54.0 ± 0.7 kcal/mol, ΔE +25.8 ± 0.6 kcal/mol
- C=NC1=C(OC)CCC1: Ea = 63.0 ± 0.6 kcal/mol, ΔE -33.7 ± 0.6 kcal/mol
- C/N=C1\CC=CC1OC: Ea = 65.0 ± 0.6 kcal/mol, ΔE -29.5 ± 0.6 kcal/mol